Computed reactions, easiest found (gas phase, electronic energies; reactants and products apart; from a machine-learned potential, ±2 kJ/mol)

product, barrier, reaction energy (kJ/mol)

C=C1C=CSC1NC
C=C(/C=C\S)/C=N/C	126	66
C=C(/C=N/C)CC=S	181	56
C=N.Cc1ccsc1	208	4
CNC1C/C1=C/C=S	232	156
CN/C=C1\CC1C=S	246	143

* * *

CN.N=CCN
CNC(N)CN	154	-72
CN.CNC=N	344	-27
CNCC=N.N	381	-13